Calculated barriers (gas phase, no zero-point energy; closed-shell steps only)

F[CH:2](F)[CH+:1]c1ccccc1 → F[C+:2](F)[CH2:1]c1ccccc1 ([1,2] hydrogen shift): broken C2–H3; formed C1–H3; activation energy 25.1 ± 0.7 kcal/mol

F[CH:3]([CH+:2][c:1]1ccccc1)[F:4] → F[C@@H:3]1[C:1]2(C=C[CH+]C=C2)[C@@H:2]1[F:4] (rearrangement): broken C3–F4; formed C1–C3, C2–F4; activation energy 38.8 ± 0.7 kcal/mol

FC(F)[CH+][c:4]1cc[cH:3][cH:2][cH:1]1 → FC(F)[CH+][C@@:4]12C=C[C@H:3]3[C@@H:1]1[C@H:2]32 (rearrangement): formed C1–C3, C2–C4; activation energy 77.5 ± 0.8 kcal/mol

FC(F)[CH+:2]c1cc[cH:1]cc1 → FC(F)[CH:2]1[C+]2C=C[CH:1]1C=C2 (ring closure (ring of 5)): formed C1–C2; activation energy 77.8 ± 0.7 kcal/mol

* * *

CC(C)C[CH:1]([Br:2])[NH:3]O → CC(C)C/[CH:1]=[N:3]/O.[BrH:2] (loss of hydrogen bromide): broken C1–Br2, N3–H4; formed Br2–H4; activation energy 27.9 ± 0.6 kcal/mol

CC(C)C[CH:1](Br)[NH:2][OH:3] → CC(C)C[C:1](Br)=[NH:2].[OH2:3] (loss of water): broken C1–H4, N2–O3; formed O3–H4; activation energy 64.3 ± 0.6 kcal/mol

C[CH:1](C)[CH2:2][CH:3](Br)[NH:4]O → C[CH:1](C)[CH:3](Br)[CH2:2][NH:4]O (rearrangement): broken C1–C2, C3–N4; formed C1–C3, C2–N4; activation energy 129.9 ± 0.6 kcal/mol

* * *

C=C(C/[C:2](ON)=[CH:3]/N)[NH2:1] → C=C1C[C@H:2](ON)[C@@H:3](N)[NH:1]1 (rearrangement): broken N1–H4; formed N1–C3, C2–H4; activation energy 59.5 ± 0.7 kcal/mol

NO/C([CH2:3][C:2](N)=[CH2:1])=[CH:4]\N → NOC(=[CH2:3])[CH2:4]N.N[C:2]#[CH:1] (fragmentation): broken C1–H5, C2–C3; formed C4–H5; activation energy 81.4 ± 0.7 kcal/mol

* * *

C[C@H:1]1[O:2][C@@H:3]1N=S → C[CH:1]=[O:2].[S-][N+]#[CH:3] (retro-[2+1] cycloaddition): broken C1–C3, O2–C3; activation energy 19.5 ± 2.0 kcal/mol